Computed reactions, easiest found (electronic energies, gas phase; products apart; closed-shell steps only)

# C/C(CON1CC1)=C(\O)C#N

| product | reaction energy (kcal/mol) | barrier (kcal/mol) | kind |
|---|---|---|---|
| C=C(C)C(O)(C#N)CCN=O | -11.7 ± 0.8 | 51.5 ± 0.8 |  |
| CC(CON1CC1)C(=O)C#N | -5.2 ± 0.8 | 68.9 ± 0.8 | [1,3] hydrogen shift |
| C#N.CC(=C=O)CON1CC1 | 22.6 ± 0.8 | 84.2 ± 0.8 | loss of hydrogen cyanide |

# C/C(O)=C1\CC=C1O

| product | reaction energy (kcal/mol) | barrier (kcal/mol) | kind |
|---|---|---|---|
| C=CC(O)=C=C(C)O | 7.4 ± 0.3 | 46.0 ± 0.4 | ring opening |
| CC(=O)C1=C(O)CC1 | -18.0 ± 0.3 | 63.0 ± 0.3 | [1,5] hydrogen shift |
| C/C(O)=C1\CCC1=O | -21.2 ± 0.3 | 65.2 ± 0.3 |  |
| C/C(O)=C\CC=C=O | -8.9 ± 0.3 | 74.9 ± 0.3 |  |
| CC(O)C1=CC=C1O | 40.5 ± 0.3 | 84.2 ± 0.3 | [1,3] hydrogen shift |
| C.O=C=C1CC=C1O | 21.7 ± 0.3 | 93.1 ± 0.3 | loss of methane |